Easiest computed reactions found for O=C/C=C/C1CC1, by partner (electronic energies, gas phase; relative to separate molecules; ±0.6 kcal/mol)

| partner | products | barrier (kcal/mol) | reaction energy (kcal/mol) |
|---|---|---|---|
| hydrogen chloride | O/C=C\C(Cl)C1CC1 | 10 | -8 |
| hydroxyborane | [BH2-]1OC=CC(C2CC2)[OH+]1 | 12 | -6 |
| phosphaethene | C1=CC(C2CC2)CPO1 | 12 | -42 |
| formic acid | O=COC(O)/C=C/C1CC1 | 13 | -8 |
| cyclopentadiene | O=C[C@H]1[C@H](C2CC2)[C@@H]2C=C[C@H]1C2 | 15 | -24 |
| pyridine | O=C[C@H]1[C@H](C2CC2)[C@@H]2C=C[C@H]1N=C2 | 29 | -2 |